Loss of hydrogen cyanide: 9 computed examples (gas phase, electronic energies; products apart; closed-shell steps only; ±0.6 kcal/mol)

(reaction energy; kcal/mol)
C=C(F)CC=N → C#N.C=C(C)F: 6.5
C=NC(=C)/C=N\C → C#N.C=C=CNC: 18.1
C=C[C@@H](C)[C@@](C)(Br)C=N → C#N.C=C[C@@H](C)[C@@H](C)Br: 9.1
C/C(O)=N/C(N)(C#N)C[SiH3] → C#N.CC(=O)/N=C(/N)C[SiH3]: 3.4
N=CC(F)(Cl)C#CF → C#N.FC=C=C(F)Cl: -4.7
BNC(C)(C)COC=N → BNC(C)(C)CO.C#N: 13.9
C=NC1C(C)=C1O → C#N.CC1C=C1O: 8.9
C=NC1C(C)=C1O → C#N.CC1=CC1O: 3.7
C=NC(C)(C=O)NP → C#N.C/C(=C\O)NP: 8.8